Calculated relative energies of isomers, eV (electronic energies, gas phase; best shapes found; ±0.02 eV)

isomer,energy
NC(=O)C1CCC1,0.00
N=C(O)C1CCC1,0.48
NC(O)=C1CCC1,1.11
N[C@@]1(O)[C@@H]2CC[C@@H]21,1.64

isomer,energy
C=C=CN(C)C=O,0.00
C#CCN(C)C=O,0.18
C#CCO/C=N/C,0.97